Computed reactions and their energies (electronic energies, gas phase; products apart; from a machine-learned potential, ±3 kJ/mol)

reactant: CC1=C=[C:1](C)[CH2:4][O:3][N:2]1CF
product: C/C(C#[C:1]C)=[N:2]\CF.[O:3]=[CH2:4]
bonds: broken C1-C4, N2-O3
reaction energy: -107 kJ/mol